Computed activation energies (gas phase, no zero-point energy)

reaction, barrier (kcal/mol)
OC(O)CC1CO1 >> O.O=CCC1CO1  44.2 ± 0.3
OC(O)CC1CO1 >> O=CCCC(O)O  55.7 ± 2.0
OC(O)CC1CO1 >> OC[C@@H]1C[C@H](O)O1  59.0 ± 0.3
OC(O)CC1CO1 >> CC(=O)CC(O)O  61.0 ± 2.0
OC(O)CC1CO1 >> OC/C=C/C(O)O  61.9 ± 0.3
OC(O)CC1CO1 >> O.O/C=C/C1CO1  71.4 ± 0.3
OC(O)CC1CO1 >> O.O/C=C\C1CO1  72.3 ± 0.3